Computed reactions, easiest found (gas phase, no zero-point energy; reactants and products apart)

reactant: O[C]CBr
product: Br.C=C=O
reaction energy: -30.1 ± 0.3 kcal/mol
barrier: 9.6 ± 0.3 kcal/mol

reactant: Cl.OCCC1C=CCC1
product: OCC[C@H]1CCC[C@H]1Cl
reaction energy: -19.0 ± 0.6 kcal/mol
barrier: 30.9 ± 0.6 kcal/mol

reactant: Cl.OCCC1C=CCC1
product: OCC[C@H]1CC[C@@H](Cl)C1
reaction energy: -18.2 ± 0.6 kcal/mol
barrier: 34.3 ± 0.6 kcal/mol

reactant: Cl.OCCC1C=CCC1
product: OCC[C@H]1CC[C@H](Cl)C1
reaction energy: -18.1 ± 0.6 kcal/mol
barrier: 37.4 ± 0.6 kcal/mol

reactant: Cl.OCCC1C=CCC1
product: OCC[C@H]1CCC[C@@H]1Cl
reaction energy: -18.7 ± 0.6 kcal/mol
barrier: 39.4 ± 0.6 kcal/mol

reactant: CC1C=CCC1.c1ccncc1
product: C[C@H]1CC[C@H]2[C@H]3C=C[C@H](N=C3)[C@H]21
reaction energy: -4.5 ± 0.9 kcal/mol
barrier: 30.5 ± 0.9 kcal/mol

reactant: CC1C=CCC1.c1ccncc1
product: C[C@H]1CC[C@@H]2[C@H]1C1C=CN2C=C1
reaction energy: 14.9 ± 0.9 kcal/mol
barrier: 44.1 ± 0.9 kcal/mol

reactant: CC1C=CCC1.c1ccncc1
product: C[C@H]1C=C([C@H]2C=CCN=C2)CC1
reaction energy: 7.5 ± 0.8 kcal/mol
barrier: 57.4 ± 0.9 kcal/mol

reactant: CC1C=CCC1.c1ccncc1
product: C[C@H]1C=C[C@@H]([C@H]2C=CCC=N2)C1
reaction energy: 7.7 ± 0.8 kcal/mol
barrier: 72.3 ± 0.9 kcal/mol

reactant: CC1C=CCC1.c1ccncc1
product: C1=C[C@H](C[C@@H]2C=CCC2)N=CC1
reaction energy: 9.7 ± 0.8 kcal/mol
barrier: 72.6 ± 0.9 kcal/mol

reactant: CC1C=CCC1.c1ccncc1
product: C1=CC(CC2C=CNC=C2)CC1
reaction energy: 8.0 ± 0.8 kcal/mol
barrier: 89.2 ± 0.8 kcal/mol

reactant: O=CO.OC1C=CCC1
product: O=CO[C@H]1CC[C@H](O)C1
reaction energy: -16.1 ± 0.4 kcal/mol
barrier: 31.2 ± 0.4 kcal/mol

reactant: O=CO.OC1C=CCC1
product: O=CO[C@H]1CC[C@@H](O)C1
reaction energy: -15.4 ± 0.4 kcal/mol
barrier: 31.2 ± 0.4 kcal/mol

reactant: O=CO.OC1C=CCC1
product: O=CO[C@H]1CCC[C@@H]1O
reaction energy: -17.8 ± 0.4 kcal/mol
barrier: 37.5 ± 0.4 kcal/mol

reactant: O=CO.OC1C=CCC1
product: OC(O)[C@H]1C=CC[C@@H]1O
reaction energy: -3.6 ± 0.4 kcal/mol
barrier: 41.2 ± 0.4 kcal/mol

reactant: O=CO.OC1C=CCC1
product: OC(O)[C@H]1C=CC[C@H]1O
reaction energy: -2.2 ± 0.4 kcal/mol
barrier: 44.3 ± 0.5 kcal/mol

reactant: O=CO.OC1C=CCC1
product: OC1=CC(C(O)O)CC1
reaction energy: -8.6 ± 0.4 kcal/mol
barrier: 48.5 ± 0.4 kcal/mol

reactant: O=CO.OC1C=CCC1
product: O=CO[C@H]1CCC[C@H]1O
reaction energy: -15.9 ± 0.4 kcal/mol
barrier: 53.8 ± 0.4 kcal/mol

reactant: O=CO.OC1C=CCC1
product: OCO[C@H]1C=CC[C@@H]1O
reaction energy: 11.2 ± 0.4 kcal/mol
barrier: 54.7 ± 0.4 kcal/mol

reactant: CN(C)C1C=CCC1.O=[O+][O-]
product: CN(C)[C@H]1CC[C@@H]2OOO[C@H]12
reaction energy: -60.4 ± 1.1 kcal/mol
barrier: 2.1 ± 0.9 kcal/mol

reactant: CN(C)C1C=CCC1.O=[O+][O-]
product: CN(C)[C@H]1C=CC[C@@H]1OOO
reaction energy: -46.8 ± 1.1 kcal/mol
barrier: 21.5 ± 2.2 kcal/mol

reactant: CN(C)C1C=CCC1.O=[O+][O-]
product: CN(C)C1CCC=C1OOO
reaction energy: -52.5 ± 1.1 kcal/mol
barrier: 33.1 ± 2.2 kcal/mol

reactant: C=P.CC(C)C1C=CCC1
product: CC(C)C1=CC(CP)CC1
reaction energy: -27.6 ± 0.7 kcal/mol
barrier: 20.8 ± 0.7 kcal/mol

reactant: C=P.CC(C)C1C=CCC1
product: C=P[C@H]1CC[C@H](C(C)C)C1
reaction energy: -25.7 ± 0.7 kcal/mol
barrier: 28.6 ± 0.7 kcal/mol

reactant: C=P.CC(C)C1C=CCC1
product: CP[C@H]1CC=C[C@H]1C(C)C
reaction energy: -26.5 ± 0.7 kcal/mol
barrier: 70.9 ± 0.7 kcal/mol

reactant: N#CCC1C=CCC1.O=[O+][O-]
product: N#CC[C@H]1CC[C@@H]2OOO[C@H]12
reaction energy: -58.9 ± 0.9 kcal/mol
barrier: 0.1 ± 0.9 kcal/mol

reactant: N#CCC1C=CCC1.O=[O+][O-]
product: N#CCC1CCC=C1OOO
reaction energy: -45.9 ± 0.8 kcal/mol
barrier: 33.0 ± 2.1 kcal/mol

reactant: CC1C=CCC1.FB(F)F
product: C[C@H]1C[C@@H](F)C[C@H]1B(F)F
reaction energy: 18.4 ± 0.7 kcal/mol
barrier: 52.9 ± 0.7 kcal/mol